Computed reactions, easiest found (gas phase, no zero-point energy; products apart; from a machine-learned potential, ±0.6 kcal/mol)

Reactions of CCO[C@@]1(S)CC[C@H]1O
- CCO.OC1CCC1=S: barrier 39.9 kcal/mol   ΔE 16.5 kcal/mol
- CCO.O=CCC[C]S: barrier 60.4 kcal/mol   ΔE 53.7 kcal/mol
- CCOC(=S)CCCO: barrier 62.0 kcal/mol   ΔE -15.1 kcal/mol
- CCOC(=S)C(O)CC: barrier 63.8 kcal/mol   ΔE -20.0 kcal/mol
- CCOC1(S)C=CC1.O: barrier 78.5 kcal/mol   ΔE 20.6 kcal/mol
- CCOC(S)(C=O)CC: barrier 84.5 kcal/mol   ΔE -7.9 kcal/mol